[3,3] sigmatropic shift, calculated (gas phase, no zero-point energy; closed-shell steps only)

barrier, reaction energy in eV
N/N=C/C1OC1=O | Nn1ccc(=O)o1 | 1.25 ± 0.02 | -0.20 ± 0.02
C#C[C@@H]1CC[C@@H]1N=S | C1=CCC/C=N/SC=1 | 0.36 ± 0.09 | -1.04 ± 0.09
C=C(C)C1(S/C(O)=N\O)CN1 | C/C(CN(O)C(O)=S)=C1\CN1 | 1.67 ± 0.03 | -0.02 ± 0.03
C=CCSC(C)NC | C=CC[NH+](C)C(C)[S-] | 1.81 ± 0.02 | +0.86 ± 0.03
CC1=NOC=COC1=N | CC(=C=N)N1OC1C=O | 1.99 ± 0.03 | +1.30 ± 0.03
C=NC(C)OC(=O)NS | C/C=N/COC(=O)NS | 1.71 ± 0.03 | -0.04 ± 0.03